Calculated start, saddle point and product (gas phase, electronic energies; ±2 kJ/mol)

CSN(C=O)CF → C=S.O/C=N/CF

Reactant (Å):
C -1.858 -1.061 0.317
S -1.090 -0.129 -1.013
N 0.428 0.193 -0.308
C 1.375 -0.809 -0.210
O 1.177 -1.967 -0.471
C 0.787 1.536 -0.018
F 1.166 2.211 -1.166
H -2.869 -1.279 -0.022
H -1.903 -0.472 1.229
H -1.319 -1.990 0.476
H 2.335 -0.429 0.171
H -0.062 2.066 0.402
H 1.640 1.546 0.659

Transition state (Å), 196 kJ/mol above it:
C -1.990 -1.179 0.236
S -1.560 0.318 -0.361
N 0.372 0.375 -0.214
C 1.070 -0.644 0.183
O 0.579 -1.819 0.329
C 0.982 1.661 -0.307
F 1.179 1.986 -1.626
H -2.378 -1.893 -0.478
H -2.340 -1.239 1.257
H -0.511 -1.704 0.284
H 2.127 -0.508 0.425
H 0.321 2.406 0.127
H 1.954 1.657 0.189

Product (Å), at 96 kJ/mol:
C -3.326 -1.460 0.662
S -2.661 -0.487 -0.435
N 0.880 0.759 -0.274
C 1.286 -0.437 -0.171
O 0.469 -1.485 -0.188
C 1.901 1.759 -0.245
F 1.935 2.401 -1.466
H -2.772 -2.274 1.116
H -4.352 -1.328 0.985
H -0.441 -1.154 -0.320
H 2.328 -0.734 -0.054
H 1.660 2.508 0.505
H 2.902 1.350 -0.069

Changing bonds at start, saddle and product (Å; atoms numbered as listed): C1–H10 1.09, 1.57, 3.06; S2–N3 1.70, 1.94, 3.76; O5–H10 2.67, 1.10, 0.98


C/C(O)=C(\F)C(C)C → CC(=O)C(F)C(C)C ([1,3] hydrogen shift)

Reactant (Å):
C 0.330 1.372 -2.517
C 0.425 0.905 -1.107
O 1.600 1.316 -0.531
C -0.515 0.182 -0.491
F -1.612 -0.144 -1.240
C -0.649 -0.405 0.881
C 0.337 0.117 1.920
C -0.593 -1.932 0.810
H -0.612 1.080 -2.967
H 0.426 2.457 -2.547
H 1.152 0.952 -3.097
H 1.637 1.022 0.380
H -1.653 -0.122 1.211
H 1.351 -0.246 1.729
H 0.340 1.206 1.976
H 0.061 -0.262 2.903
H 0.401 -2.260 0.507
H -1.313 -2.315 0.089
H -0.816 -2.367 1.784

Transition state (Å), 242 kJ/mol above it:
C -0.054 1.855 -2.076
C 0.567 0.824 -1.220
O 1.780 0.931 -0.807
C 0.072 -0.435 -0.756
F -0.866 -1.003 -1.607
C -0.465 -0.519 0.672
C 0.281 0.342 1.680
C -0.482 -1.977 1.115
H -1.138 1.827 -2.002
H 0.338 2.830 -1.798
H 0.224 1.671 -3.114
H 1.580 -0.268 -0.548
H -1.502 -0.164 0.622
H 1.328 0.045 1.759
H 0.253 1.401 1.425
H -0.176 0.219 2.661
H 0.538 -2.341 1.234
H -0.986 -2.605 0.384
H -0.998 -2.078 2.070

Product (Å), at -60 kJ/mol:
C -0.322 1.764 -1.984
C 0.715 1.086 -1.134
O 1.730 1.632 -0.767
C 0.433 -0.343 -0.699
F -0.349 -0.956 -1.676
C -0.299 -0.409 0.638
C 0.536 0.212 1.752
C -0.641 -1.858 0.966
H -1.304 1.685 -1.518
H -0.048 2.804 -2.120
H -0.389 1.261 -2.948
H 1.379 -0.882 -0.643
H -1.230 0.155 0.526
H 1.477 -0.326 1.864
H 0.770 1.257 1.568
H -0.006 0.140 2.694
H 0.274 -2.441 1.087
H -1.239 -2.318 0.184
H -1.196 -1.907 1.901

Bond lengths, start to saddle to product (Å; atoms in order): O3–H12 0.96, 1.24, 2.54; C4–H12 2.47, 1.53, 1.09